Calculated reactions, lowest barriers found (electronic energies, gas phase; reactants and products apart; closed-shell steps only; machine-learned potential)

BCC1NC1=C.Cl[C-]1C2O[S+]12

| product | reaction energy (kcal/mol) | barrier (kcal/mol) |
|---|---|---|
| C=C1NC1CBCC(Cl)=S=O | -52.8 ± 0.8 | 10.5 ± 0.8 |


CNSC#CC(C)(Cl)C(C)=N

| product | reaction energy (kcal/mol) | barrier (kcal/mol) |
|---|---|---|
| C=N.CC(=N)C(C)(Cl)C=C=S | -0.2 ± 0.8 | 32.9 ± 0.8 |
| C=C(C#CSNC)C(C)=N.Cl | 14.7 ± 0.8 | 46.2 ± 0.8 |
| C/N=[S+]/[C-]=C/C(C)(Cl)C(C)=N | 21.2 ± 0.8 | 66.9 ± 0.8 |
| C/N=[S+]\[C-]=C/C(C)(Cl)C(C)=N | 18.9 ± 0.8 | 72.3 ± 0.8 |
| C=C=N.CNSC=C=C(C)Cl | 33.1 ± 0.8 | 73.9 ± 0.8 |
| CNSC(=C=C(C)Cl)C(C)=N | -3.3 ± 0.8 | 75.2 ± 0.8 |


O=[N+]([O-])OCCOc1ccccc1

| product | reaction energy (kcal/mol) | barrier (kcal/mol) |
|---|---|---|
| O=CCOc1ccccc1.O=NO | -17.1 ± 0.9 | 45.5 ± 1.0 |
| C=COc1ccccc1.O=[N+]([O-])O | 14.4 ± 0.9 | 53.1 ± 0.9 |
| C=CO[N+](=O)[O-].O=C1C=CC=CC1 | 34.3 ± 0.9 | 61.4 ± 0.9 |
| ON1OCC(Oc2ccccc2)O1 | 1.9 ± 0.9 | 64.5 ± 2.2 |